Calculated reactions, lowest barriers found (electronic energies, gas phase; relative to the pair in contact; products in contact)

product, barrier, reaction energy (kcal/mol)

From C=C(C)CCBr.[Br-]
Br.C=CC(=C)C.[Br-]	28.5 ± 0.5	18.0 ± 0.5  (loss of hydrogen bromide)
C=C.C=C(C)Br.[Br-]	78.3 ± 0.5	23.3 ± 0.5  (loss of ethylene)
C=C(C)CBr.[CH2-]Br	100.0 ± 2.1	75.6 ± 0.6  (substitution at carbon)